[1,4] hydrogen shift: 6 computed examples (gas phase, electronic energies; closed-shell steps only)

(reaction energy, barrier; eV)
C=C(C[SiH3])NO | C/C(C[SiH2-])=[NH+]/O | +1.06 ± 0.02 | 2.31 ± 0.02
CCCC(Cl)CC#CNC | C=[NH+]/[C-]=C/CC(Cl)CCC | +1.24 ± 0.03 | 2.72 ± 0.03
O/C=C1/NCO1 | OCC1=[NH+][CH-]O1 | +1.26 ± 0.02 | 3.01 ± 0.02
CN(O)C(=N)CS | CN(O)C(=[NH2+])C[S-] | +0.27 ± 0.02 | 1.59 ± 0.02
FC(=S)C(=S)C1NN1 | F/C([S-])=C(\S)C1N=[NH+]1 | +1.38 ± 0.09 | 1.84 ± 0.09
CC1(N=O)NCCCC1=O | CC1(N[O-])[NH+]=CCCC1=O | +1.43 ± 0.09 | 2.08 ± 0.09